Easiest reactions found, calculated (electronic energies, gas phase; products apart)

Start: CB[C@@H]1CN(S)[C@@H]1F

| product | barrier (kJ/mol) | reaction energy (kJ/mol) |
|---|---|---|
| CB1CC(F)N(S)C1 | 153 ± 2 | -133 ± 2 |
| CB1CCN(S)C1F | 168 ± 2 | -108 ± 2 |
| C=NS.CB/C=C\F | 185 ± 2 | 68 ± 2 |
| CBC[C@H]1[C@@H](F)N1S | 197 ± 9 | 41 ± 2 |
| C=CBC.F/C=N\S | 209 ± 2 | 41 ± 2 |

Start: CC/C(C)=C(\C)CC=S

| product | barrier (kJ/mol) | reaction energy (kJ/mol) |
|---|---|---|
| C=C(CC)C1(C)CCS1 | 189 ± 3 | -7 ± 3 |
| C=C1CCSC1(C)CC | 225 ± 3 | -70 ± 3 |
| CC[C@@]1(C)SC=C[C@H]1C | 235 ± 3 | -79 ± 3 |

Start: C=C=C(Cl)C(C)(C)N

| product | barrier (kJ/mol) | reaction energy (kJ/mol) |
|---|---|---|
| CC#CCl.CC(C)=N | 227 ± 2 | 95 ± 2 |
| CC(C)(N)C#CCCl | 236 ± 2 | 7 ± 2 |
| C=CC1(Cl)NC1(C)C | 240 ± 9 | -12 ± 2 |
| C=C(C)N.CC#CCl | 261 ± 2 | 111 ± 2 |
| C=C=CCl.CC(C)=N | 301 ± 2 | 86 ± 2 |
| C=C=C(Cl)C(=C)C.N | 310 ± 2 | 64 ± 2 |